Computed reactions and their energies (gas phase, electronic energies; reactants and products apart; closed-shell steps only; ±0.5 kcal/mol)

Start: CBC.ClC1CO1

| product | reaction energy (kcal/mol) | kind |
|---|---|---|
| C1CO1.CB(C)Cl | -38 |  |

* * *

Start: CBC.FC(F)(F)C1CO1

| product | reaction energy (kcal/mol) | kind |
|---|---|---|
| CB(C)OC(C)C(F)(F)F | -83 |  |
| CB(C)OCCC(F)(F)F | -82 |  |
| C.CB[C@@H]1O[C@@H]1C(F)(F)F | -3 |  |

* * *

Start: CBC.N#CC1CO1

| product | reaction energy (kcal/mol) | kind |
|---|---|---|
| CB(C)/N=C\C1CO1 | -40 | addition |
| CB/N=C(/C)C1CO1 | -36 |  |
| CB(C)OC(C)C#N | -82 |  |
| COC(C#N)B(C)C | -38 |  |
| CB(C)COCC#N | -37 |  |

* * *

Start: CC#CC1CO1.CCO

| product | reaction energy (kcal/mol) | kind |
|---|---|---|
| CCO/C(C)=C/C1CO1 | -33 | addition |
| C/C=C(/OCC)C1CO1 | -30 | addition |

* * *

Start: CCO.FC(F)C1CO1

| product | reaction energy (kcal/mol) | kind |
|---|---|---|
| CCOC(CO)C(F)F | -28 |  |
| C=CO.CC(O)C(F)F | -20 |  |

* * *

Start: C1O[C@@H]1[C@H]1CO1.CCO

| product | reaction energy (kcal/mol) | kind |
|---|---|---|
| CCOC[C@@H](O)[C@@H]1CO1 | -31 |  |

* * *

Start: CCO.SC1CO1

| product | reaction energy (kcal/mol) | kind |
|---|---|---|
| CCOC(S)CO | -33 |  |
| CCOCC(O)S | -32 |  |

* * *

Start: CCO.O=C(O)CC1CO1

| product | reaction energy (kcal/mol) | kind |
|---|---|---|
| CCOC(O)(O)CC1CO1 | -3 | addition |
| CCOC(=O)CC1CO1.O | -4 |  |
| CC(O)OCCCC(=O)O | -37 |  |
| C[C@@H](O)O[C@@H](C)CC(=O)O | -40 |  |

* * *

Start: CCO.COCC1CO1

| product | reaction energy (kcal/mol) | kind |
|---|---|---|
| CCOCC(O)COC | -31 |  |
| COC[C@@H](C)O[C@H](C)O | -40 |  |

* * *

Start: CC(=O)CC1CO1.CCO

| product | reaction energy (kcal/mol) | kind |
|---|---|---|
| CCO[C@@](C)(O)C[C@@H]1CO1 | -12 | addition |
| CCO[C@@](C)(O)C[C@H]1CO1 | -13 | addition |
| CC(=O)CCCO.CC=O | -25 |  |
| CC1CO1.CCOC(C)=O | -14 |  |
| C=C(C)O.CC[OH+]/C=C/[O-] | 62 |  |

* * *

Start: CCO.N#CCC1CO1

| product | reaction energy (kcal/mol) | kind |
|---|---|---|
| CCOC(=N)CC1CO1 | -14 | addition |
| CC(O)CC#N.CC=O | -28 |  |
| C[C@@H](O)O[C@@H](C)CC#N | -41 |  |

* * *

Start: CCO.CS(=O)(=O)C1CO1

| product | reaction energy (kcal/mol) | kind |
|---|---|---|
| CCOC(CO)S(C)(=O)=O | -33 |  |
| CCOC1CO1.CS(=O)O | 5 |  |
| C1CO1.CCOS(C)(=O)=O | -7 |  |
| C.CCOS(=O)(=O)C1CO1 | -7 |  |